Calculated reaction path (electronic energies, gas phase; ±0.6 kcal/mol)

CSC1(C=O)C=CCN1C → C=S.CN1CCC=C1C=O

21
reactant, positions in Å
C 0.91 -0.33 2.18
S 1.72 -0.88 0.67
C 0.72 0.02 -0.62
C 1.36 -0.42 -1.93
O 2.39 0.03 -2.36
C 0.79 1.49 -0.39
C -0.41 1.96 -0.02
C -1.41 0.85 -0.00
N -0.70 -0.24 -0.66
C -1.18 -1.58 -0.37
H -0.07 -0.80 2.30
H 1.55 -0.63 3.00
H 0.80 0.75 2.18
H 0.78 -1.19 -2.48
H 1.71 2.04 -0.51
H -0.64 2.98 0.23
H -2.32 1.09 -0.55
H -1.71 0.60 1.03
H -0.64 -2.31 -0.98
H -1.06 -1.87 0.68
H -2.23 -1.64 -0.63

21
transition state, 39 kcal/mol above the reactant
C 0.83 -0.15 2.16
S 1.85 -0.84 1.01
C 0.52 0.13 -0.99
C 1.38 -0.62 -1.94
O 2.39 -0.16 -2.40
C 0.81 1.39 -0.49
C -0.19 1.68 0.48
C -1.38 0.81 0.12
N -0.78 -0.23 -0.73
C -1.17 -1.61 -0.51
H -0.09 -0.66 2.44
H 1.30 0.41 2.96
H 0.30 0.98 1.48
H 1.04 -1.63 -2.20
H 1.74 1.91 -0.66
H -0.35 2.68 0.87
H -2.13 1.37 -0.44
H -1.86 0.36 0.99
H -0.85 -2.23 -1.34
H -0.74 -2.00 0.41
H -2.26 -1.66 -0.47

21
product, +21 kcal/mol relative to the reactant
C 1.13 -0.61 3.23
S 1.84 -0.90 1.82
C 0.48 0.20 -1.20
C 1.28 -0.51 -2.21
O 2.49 -0.46 -2.26
C 0.91 1.26 -0.48
C -0.25 1.82 0.29
C -1.28 0.68 0.18
N -0.89 -0.06 -1.03
C -1.30 -1.46 -0.98
H 0.24 -1.14 3.55
H 1.51 0.14 3.92
H -0.02 2.07 1.33
H 0.71 -1.10 -2.95
H 1.89 1.69 -0.55
H -0.62 2.73 -0.19
H -2.31 1.02 0.12
H -1.18 0.02 1.05
H -1.03 -1.97 -1.90
H -0.85 -1.99 -0.13
H -2.38 -1.51 -0.88

Bond lengths, start to saddle to product (Å; atoms in order): C1-H13 1.09, 1.42, 3.48; S2-C3 1.86, 2.59, 3.49; C7-H13 2.79, 1.31, 1.09


C=C(C)CCNO → C=C(C)C.C=NO

18
reactant, positions in Å
C 0.44 -0.11 1.83
C 0.77 0.30 0.60
C 2.15 0.08 0.04
C -0.23 0.97 -0.30
C -0.85 -0.01 -1.30
N -1.63 -1.08 -0.69
O -2.67 -0.46 0.10
H 1.15 -0.62 2.46
H -0.56 0.06 2.22
H 2.80 -0.43 0.74
H 2.60 1.03 -0.24
H 2.10 -0.52 -0.88
H -1.03 1.41 0.29
H 0.26 1.78 -0.86
H -0.08 -0.50 -1.89
H -1.51 0.52 -1.98
H -1.04 -1.51 0.02
H -3.46 -0.86 -0.27

18
transition state, 44 kcal/mol above the reactant
C 0.12 -0.55 1.40
C 0.76 0.40 0.54
C 2.16 0.16 0.07
C -0.15 1.14 -0.28
C -0.89 -0.01 -1.31
N -1.58 -1.01 -0.65
O -2.71 -0.36 -0.06
H 0.76 -1.22 1.95
H -0.69 -0.13 2.02
H 2.81 -0.13 0.90
H 2.58 1.05 -0.40
H 2.18 -0.64 -0.67
H -1.01 1.53 0.25
H 0.30 1.88 -0.94
H -0.11 -0.46 -1.92
H -1.54 0.64 -1.89
H -0.55 -1.14 0.60
H -3.22 -1.10 0.27

18
product, +9 kcal/mol relative to the reactant
C 0.07 -0.38 1.54
C 0.74 0.61 0.63
C 2.05 0.17 0.04
C 0.21 1.80 0.35
C -1.18 -0.57 -1.94
N -1.75 -1.45 -1.21
O -2.78 -0.86 -0.46
H 0.72 -0.60 2.39
H -0.88 -0.00 1.90
H 2.76 -0.08 0.82
H 2.48 0.94 -0.60
H 1.90 -0.74 -0.56
H -0.74 2.10 0.78
H 0.70 2.50 -0.31
H -0.37 -0.93 -2.56
H -1.48 0.47 -1.93
H -0.10 -1.32 1.01
H -3.14 -1.61 0.02

Bond lengths, start to saddle to product (Å; atoms in order): C4-C5 1.53, 1.71, 3.58; N6-H17 1.02, 1.63, 2.77; C1-H17 2.72, 1.20, 1.09